Easiest computed reactions found for N#CC1CO1, by partner (gas phase, no zero-point energy; relative to separate molecules; closed-shell steps only; ±0.6 kcal/mol)

| partner | products | barrier (kcal/mol) | reaction energy (kcal/mol) |
|---|---|---|---|
| hydrogen peroxide | N#CC(O)COO | 45.7 | -32.1 |
| hydrogen cyanide | N=CN=C=C1CO1 | 51.8 | 32.3 |
| pyridine | C1=C[C@@H]2C=N[C@H]1N=C2[C@H]1CO1 | 39.5 | 11.3 |
| boron trifluoride | N#CC(F)COB(F)F | 32.8 | -20.1 |
| formaldehyde oxide | C1N=C(C2CO2)OO1 | -4.4 | -57.6 |
| hydrazoic acid | [N-]=[N+]=NC(=N)C1CO1 | 22.5 | -14.3 |
| hydrazine | N#CC(O)CNN | 42.4 | -36.3 |
| aniline | N=C1C=CC=C[C@@H]1C(=N)[C@@H]1CO1 | 37.3 | 16.3 |
| diazomethane | C1N=NC(C2CO2)=N1 | 19.6 | -28.7 |
| cyclopentadiene | C1=C[C@H]2C[C@@H]1C([C@H]1CO1)=N2 | 24.9 | -8.0 |
| formonitrile oxide | [C-]#[N+]OC(=N)C1CO1 | 33.2 | 5.0 |
| formic acid | N=C(OC=O)C1CO1 | 22.2 | -4.0 |
| dimethylborane | CB(C)/N=C\C1CO1 | 9.8 | -40.5 |
| nitrone | CN1CN=C(C2CO2)O1 | 12.1 | -26.4 |
| pyrrole | C1=C[C@@H]2N[C@H]1N=C2[C@H]1CO1 | 34.4 | 18.2 |